[4+2] cycloaddition, calculated barrier and reaction energy (gas phase, electronic energies; relative to separate molecules; ±0.9 kcal/mol)

(barrier, reaction energy; kcal/mol)
C#CCCCl.C=CC=C | ClCCC1=CCC=CC1 | 25 | -59
C=CO.ClCc1ccccc1 | O[C@H]1C[C@H]2C=C[C@@H]1C(CCl)=C2 | 38 | 1
C=CC(=C)C.C=CCCCl | CC1=CCC(CCCl)CC1 | 24 | -45
C=CC(=C)C.ClCc1ccc(Cl)cc1 | C=C[C@]1(C)C[C@@]2(CCl)C=C[C@]1(Cl)C=C2 | 36 | 5
ClCc1ccc(Cl)cc1.c1cc[nH]c1 | ClC[C@@]12C=C[C@@](Cl)(C=C1)[C@H]1C=CN[C@H]12 | 46 | 20
ClCc1ccccc1.c1ccoc1 | ClC[C@]12C=CC=C[C@H]1[C@H]1C=C[C@@H]2O1 | 41 | 19
C#CC(Br)=C=O.O=c1ooooo1 | O=C1OC2(C=C=C1Br)OOOOO2 | 19 | -9
C1=CCC=C1.ClCc1ccc(Cl)cc1 | ClCC1=C[C@H]2C(Cl)=C[C@@H]1[C@H]1CC=C[C@H]12 | 32 | 0
N#CCCl.Oc1ccccc1 | O[C@@]12C=C[C@@H](C=C1)N=C2CCl | 46 | 21
C=CC(=C)C.O=CCCl | CC1=CCOC(CCl)C1 | 24 | -28
C=P.Nc1ccc(CCl)cc1 | N[C@@]12C=C[C@@](CCl)(C=C1)PC2 | 18 | -4
C1=CCC=C1.ClCc1ccc(Cl)cc1 | ClCC1=C[C@H]2[C@@H]3C=C[C@@H](C3)[C@@]2(Cl)C=C1 | 32 | 1
C=C=C(P)C=C.FC(Cl)=C1CC1 | C=C1C(P)=CCC(F)(Cl)C12CC2 | 19 | -78
C=C(C)PCC.C=C1C(=O)C1N | CCP[C@]1(C)COC2=C(C1)[C@@H]2N | 31 | -14
ClCc1ccccc1.c1ccoc1 | ClC[C@@]12C=C[C@@H](C=C1)[C@H]1OC=C[C@H]12 | 41 | 14